Dissociation: 6 computed examples (gas phase, no zero-point energy; products in contact; machine-learned potential)

(reaction energy; kcal/mol)
- CPCC(N=O)/C(N)=C(\N)Cl → CPCC(N=O)C(N)=C=[NH2+].[Cl-]: 32 ± 1
- CC(N)([SiH3])/C(N)=C\N(O)SN → CC(N)([SiH3])C(=[NH2+])/C=N/O.N[S-]: 20 ± 2
- C[SiH2]NC(Br)NC(C)=O → C[SiH2]N/C=[NH+]/C(C)=O.[Br-]: -3 ± 1
- CC([OH2+])P(C)C → C[CH+]P(C)C.O: -18 ± 1
- C=C=C(NC)OC(N)C(=O)Cl → C=C=C([O-])NC.[NH2+]=CC(=O)Cl: 25 ± 2
- CC([OH2+])S → CC=[SH+].O: -5 ± 1